[R]c1ccc[nH]1 with phosphaethene (addition): computed barriers against R (gas phase, electronic energies; relative to separate molecules; lowest routes found; ±0.6 kcal/mol)

R = 2-furyl: C=P.c1c[nH]c(-c2ccco2)c1 → CPC1C=NC(c2ccco2)=C1

| R | barrier (kcal/mol) | reaction energy (kcal/mol) |
|---|---|---|
| ethyl | 28 | -17 |
| bromo | 28 | -16 |
| allyl | 29 | -16 |
| H | 30 | -15 |
| silyl | 30 | -13 |
| 2-furyl | 31 | -15 |
| methyl | 31 | -17 |
| hydroxymethyl | 31 | -15 |
| cyano | 31 | -13 |
| mercapto | 31 | -15 |
| methylsulfonyl | 32 | -12 |
| carboxymethyl | 34 | -15 |
| carboxy | 35 | -8 |